Isomers, calculated energies in kcal/mol (gas phase, no zero-point energy; best shapes found)

isomer,energy
CC(=O)C#CC(N)=S,0.0
CC(=O)/C=C1\SC1=N,3.8 ± 0.6
CC(=O)C#CC(=N)S,11.3 ± 0.6

isomer,energy
C=C/C=C(\N)C(=O)C=C=NC,0.0
C=C/C=C(\N)C(=O)/C=C1\CN1,16.0 ± 0.8
C/C=C\C(=N)C(=O)/C=C1\CN1,22.4 ± 0.8
C=C/C=C(\N)C(=O)[C@H]1[C@H]2CN12,33.2 ± 0.8
C=C[C@H]1C(=N)[C@]1(O)/C=C1\CN1,60.2 ± 0.8

isomer,energy
CCCC(=S)NC1N=C1C,0.0
CCCC(=N)SC1(C)C=N1,14.7 ± 0.7
CCCC(=N)SN1C=C1C,48.0 ± 0.7

isomer,energy
N[C@H]1CS[C@@H](CBr)N1,0.0
N=CCSC(N)CBr,12.8 ± 0.6
NC(CS)/N=C/CBr,14.1 ± 0.6

isomer,energy
CC(=S)S,0.0
C=C(S)S,9.9 ± 0.3
SC1CS1,10.2 ± 0.3

isomer,energy
CC(C)=C[C@]1(Cl)N=CC[C@@H]1C,0.0
CC(C)=C/C(Cl)=C(/C)CC=N,12.6 ± 0.8
CC(=C\C=N)/C(Cl)=C\C(C)C,13.5 ± 0.8
C=C(C)/C=C(/Cl)C(C)CC=N,16.4 ± 0.8

isomer,energy
CC1OCCC=C1CO,0.0
C=C/C=C(/CO)C(C)O,9.1 ± 0.4
C=C/C(=C\CCO)CO,12.6 ± 0.4

isomer,energy
C[C@H]1CC(O)C[C@@H]1C,0.0
C[C@@H]1[C@@H](C)CC[C@H]1O,0.7 ± 0.3
CC(C)C(C)CC=O,7.5 ± 0.3

isomer,energy
CC(C)(N)CC=O,0.0
CC(C)(N)/C=C/O,9.7 ± 0.5
CC1(C)CC(O)N1,10.8 ± 0.5

isomer,energy
C=C(C)C[Si](C)(C)Cl,0.0
C=CCC[Si](C)(C)Cl,4.5 ± 0.6
C[Si](C)(Cl)CC1CC1,9.9 ± 0.6